Easiest reactions found, calculated (gas phase, no zero-point energy; relative to separate molecules; closed-shell steps only; machine-learned potential)

From C=CC=C.C=CCC1CN1

| product | barrier (kcal/mol) | reaction energy (kcal/mol) |
|---|---|---|
| C1=CC[C@H](C[C@H]2CN2)CC1 | 24.2 ± 0.7 | -43.3 ± 0.7 |
| C1=CC[C@H](C[C@@H]2CN2)CC1 | 26.4 ± 0.7 | -43.2 ± 0.7 |
| C=C[C@H](C)C/C=C\[C@H]1CN1 | 36.3 ± 0.7 | -22.0 ± 0.7 |
| C=C[C@H](C)C/C=C/[C@H]1CN1 | 36.4 ± 0.7 | -21.7 ± 0.7 |
| C=C=CC[C@H](C)C[C@H]1CN1 | 46.5 ± 0.7 | -11.0 ± 0.7 |
| C=CCCN1CC1CC=C | 78.5 ± 0.7 | -16.6 ± 0.7 |

---

From C=CC=C.CP(C)C1CN1

| product | barrier (kcal/mol) | reaction energy (kcal/mol) |
|---|---|---|
| C/C=C\C[C@H]1N[C@@H]1P(C)C | 56.4 ± 0.7 | -24.5 ± 0.7 |
| C=C[C@H](C)CP(C)[C@@H]1CN1 | 56.6 ± 2.1 | -18.0 ± 0.7 |
| C/C=C\C[C@H]1N[C@H]1P(C)C | 60.4 ± 0.7 | -22.9 ± 0.7 |

---

From C=CC=C.COC1CN1

| product | barrier (kcal/mol) | reaction energy (kcal/mol) |
|---|---|---|
| C/C=C\CCOC1CN1 | 55.5 ± 2.1 | -23.0 ± 0.6 |
| C/C=C\C[C@H]1N[C@H]1OC | 56.5 ± 0.6 | -22.6 ± 0.6 |
| C/C=C\C[C@H]1N[C@@H]1OC | 58.2 ± 0.6 | -23.5 ± 0.6 |